Substituent effects on [R]CC(=O)F with methanethiolate (loss of fluoride), computed (gas phase, electronic energies; relative to the pair in contact; lowest routes found; machine-learned potential, ±0.6 kcal/mol)

R = 2-oxopropyl: CC(=O)CCC(=O)F.C[S-] → CSCCC(C)=O.[C-]#[O+].[F-]

barrier, kcal/mol
CCCC(=O)F.C[S-] → CCCSC.[C-]#[O+].[F-]: 49
COCCC(=O)F.C[S-] → COCCSC.[C-]#[O+].[F-]: 54
C[S-].O=C(F)CC(F)(F)F → CSCC(F)(F)F.[C-]#[O+].[F-]: 53
CCC(=O)F.C[S-] → CCSC.[C-]#[O+].[F-]: 50
CC(=O)F.C[S-] → CSC.[C-]#[O+].[F-]: 45
CC(=O)CCC(=O)F.C[S-] → CSCCC(C)=O.[C-]#[O+].[F-]: 54
C[S-].O=C(F)COc1ccccc1 → CSCOc1ccccc1.[C-]#[O+].[F-]: 46